Calculated start, saddle point and product (gas phase, no zero-point energy; machine-learned potential, ±0.6 kcal/mol)

C=C1CO[C@H](CC)[C@@H](C)C1 → C=C(C)CC(C)C(=O)CC

Reactant (Å):
C -2.747 -0.006 -1.558
C -1.904 0.241 -0.557
C -1.904 -0.556 0.724
O -0.638 -0.501 1.360
C 0.414 -0.680 0.418
C 1.676 -1.016 1.194
C 2.044 0.012 2.254
C 0.548 0.556 -0.490
C 1.061 0.148 -1.864
C -0.816 1.268 -0.589
H -2.738 0.597 -2.457
H -3.476 -0.803 -1.498
H -2.612 -0.135 1.438
H -2.187 -1.596 0.525
H 0.159 -1.540 -0.220
H 1.529 -1.987 1.668
H 2.494 -1.133 0.478
H 2.268 0.986 1.820
H 1.230 0.138 2.963
H 2.928 -0.310 2.804
H 1.260 1.250 -0.040
H 1.982 -0.432 -1.785
H 0.320 -0.464 -2.380
H 1.268 1.023 -2.480
H -0.872 1.868 -1.497
H -0.935 1.935 0.267

Transition state (Å), 56.4 kcal/mol above it:
C -1.821 -0.757 -1.134
C -2.126 0.392 -0.378
C -2.350 0.116 0.981
O -0.669 -0.391 1.501
C 0.131 -0.419 0.461
C 1.262 -1.422 0.549
C 2.318 -0.985 1.563
C 0.302 0.944 -0.184
C 1.262 0.950 -1.363
C -1.142 1.496 -0.602
H -1.522 -0.641 -2.170
H -2.338 -1.683 -0.910
H -2.450 0.935 1.677
H -2.893 -0.781 1.250
H -0.606 -0.975 -0.545
H 0.830 -2.375 0.853
H 1.715 -1.560 -0.433
H 2.763 -0.032 1.278
H 1.868 -0.868 2.547
H 3.117 -1.722 1.632
H 0.663 1.611 0.599
H 2.274 0.671 -1.068
H 0.933 0.250 -2.134
H 1.306 1.940 -1.814
H -1.096 1.795 -1.650
H -1.382 2.376 -0.009

Product (Å), at -4.0 kcal/mol:
C -2.077 0.223 -2.348
C -1.929 0.272 -0.855
C -2.687 -0.485 -0.055
O -0.524 0.109 2.198
C 0.359 -0.132 1.403
C 1.466 -1.100 1.762
C 2.799 -0.376 1.957
C 0.439 0.599 0.063
C 1.015 -0.261 -1.061
C -0.906 1.241 -0.307
H -2.425 1.187 -2.725
H -2.790 -0.542 -2.652
H -2.602 -0.426 1.019
H -3.413 -1.172 -0.471
H -1.123 0.019 -2.838
H 1.167 -1.596 2.683
H 1.562 -1.855 0.982
H 3.124 0.128 1.047
H 2.715 0.371 2.745
H 3.577 -1.082 2.243
H 1.148 1.415 0.252
H 2.019 -0.613 -0.830
H 0.383 -1.129 -1.250
H 1.074 0.320 -1.980
H -0.714 2.012 -1.058
H -1.301 1.734 0.578

Changing bonds at start, saddle and product (Å; atoms numbered as listed): C3–O4 1.42, 1.83, 3.18; C5–H15 1.10, 1.37, 4.50; C1–H15 3.55, 1.37, 1.09


COS(=O)(=O)OCC1CO1.C[O-] → COCC1CO1.COS(=O)(=O)[O-] (substitution at carbon)

Reactant (Å):
C -0.204 0.214 0.489
O 0.386 1.547 0.174
S -0.543 2.665 -0.346
O -1.712 2.786 0.442
O 0.299 3.785 -0.583
O -1.053 2.097 -1.724
C -0.041 1.858 -2.721
C 0.814 -0.775 0.049
C 0.382 -2.029 -0.515
O 0.916 -0.991 -1.377
H -1.133 0.100 -0.061
H -0.404 0.149 1.551
H 0.524 2.770 -2.895
H 0.603 1.043 -2.403
H -0.588 1.572 -3.613
H 1.772 -0.724 0.553
H 1.016 -2.898 -0.405
H -0.680 -2.206 -0.586
C -0.105 -2.156 2.788
O -1.105 -1.954 1.904
H 0.491 -1.230 3.045
H 0.683 -2.885 2.453
H -0.425 -2.543 3.784

Transition state (Å), 3.3 kcal/mol above it:
C -0.212 0.075 0.723
O 0.410 1.499 0.046
S -0.548 2.537 -0.490
O -1.746 2.621 0.270
O 0.192 3.727 -0.767
O -1.030 1.933 -1.881
C 0.004 1.752 -2.858
C 0.776 -0.885 0.165
C 0.337 -2.063 -0.550
O 0.880 -0.943 -1.274
H -1.212 0.048 0.321
H -0.122 0.366 1.751
H 0.541 2.687 -3.003
H 0.676 0.959 -2.539
H -0.508 1.466 -3.771
H 1.736 -0.906 0.666
H 0.957 -2.951 -0.548
H -0.728 -2.214 -0.651
C -0.102 -1.908 2.878
O -1.021 -1.593 1.923
H 0.484 -1.026 3.249
H 0.674 -2.638 2.547
H -0.546 -2.350 3.792

Product (Å), at -57.7 kcal/mol:
C -1.537 -0.745 0.172
O 1.763 0.988 0.893
S 1.037 2.214 0.618
O -0.087 2.451 1.486
O 1.887 3.353 0.366
O 0.277 1.924 -0.800
C 1.153 1.688 -1.889
C -0.268 -1.196 -0.505
C -0.212 -2.525 -1.104
O -0.374 -1.370 -1.932
H -2.381 -1.094 -0.426
H -1.550 0.346 0.224
H 1.708 2.594 -2.134
H 1.856 0.888 -1.654
H 0.529 1.384 -2.726
H 0.651 -0.719 -0.186
H 0.742 -3.027 -1.207
H -1.083 -3.167 -1.037
C -0.802 -0.729 2.405
O -1.694 -1.309 1.461
H -0.870 0.360 2.398
H 0.236 -0.995 2.195
H -1.087 -1.123 3.379

Bond lengths, start to saddle to product (Å; atoms in order): C1–O2 1.49, 1.70, 3.80; C1–O20 2.74, 2.21, 1.42


CC(C)C(CN)OC#N → CC(C)/C=C\N.N=C=O (loss of isocyanic acid)

Reactant (Å):
C 0.442 -2.114 0.690
C 0.708 -0.680 0.249
C 1.501 0.075 1.309
C -0.594 0.041 -0.041
C -0.480 1.500 -0.429
N 0.499 1.681 -1.494
O -1.203 -0.694 -1.175
C -2.429 -0.373 -1.408
N -3.533 -0.091 -1.632
H 1.384 -2.631 0.873
H -0.112 -2.672 -0.062
H -0.132 -2.130 1.619
H 1.285 -0.682 -0.676
H 2.392 -0.493 1.573
H 1.819 1.051 0.950
H 0.913 0.208 2.219
H -1.285 -0.061 0.800
H -1.483 1.866 -0.676
H -0.149 2.050 0.450
H 0.160 1.265 -2.351
H 0.625 2.666 -1.683

Transition state (Å), 34.3 kcal/mol above it:
C 0.463 -2.108 0.710
C 0.685 -0.690 0.210
C 1.805 0.000 1.010
C -0.519 0.177 0.348
C -0.671 1.437 -0.268
N 0.377 1.939 -1.118
O -1.836 -1.164 -0.878
C -2.409 -0.293 -1.491
N -2.788 0.747 -1.939
H 1.394 -2.670 0.660
H -0.293 -2.622 0.123
H 0.141 -2.093 1.752
H 0.984 -0.717 -0.841
H 2.728 -0.569 0.901
H 1.976 1.017 0.665
H 1.550 0.023 2.070
H -1.197 -0.042 1.163
H -1.693 1.273 -0.934
H -1.064 2.194 0.410
H 0.673 1.230 -1.778
H 0.025 2.710 -1.669

Product (Å), at -14.9 kcal/mol:
C 0.260 -1.696 0.905
C 0.664 -0.308 0.421
C 1.978 0.129 1.071
C -0.429 0.690 0.690
C -0.621 1.821 -0.008
N 0.159 2.263 -1.067
O -2.336 -2.725 -2.356
C -2.079 -1.611 -2.123
N -1.826 -0.431 -2.025
H 1.040 -2.427 0.692
H -0.661 -2.036 0.432
H 0.098 -1.683 1.984
H 0.828 -0.367 -0.663
H 2.781 -0.568 0.830
H 2.271 1.124 0.737
H 1.867 0.159 2.156
H -1.065 0.522 1.550
H -1.609 0.038 -1.149
H -1.411 2.502 0.275
H 0.749 1.568 -1.494
H -0.328 2.816 -1.752

Changing bonds at start, saddle and product (Å; atoms numbered as listed): C4–O7 1.48, 2.24, 4.96; C5–H18 1.10, 1.23, 2.34; N9–H18 2.99, 1.58, 1.02